Computed reactions, easiest found (gas phase, no zero-point energy; from a machine-learned potential, ±0.5 kcal/mol)

reactant: C=C(C)C(=O)PN
product: CC(C)=C([O-])P=[NH2+]
reaction energy: 13.2 kcal/mol
barrier: 40.0 kcal/mol

reactant: C=C(C)C(=O)PN
product: C=C(C)/C(O)=P\N
reaction energy: 12.2 kcal/mol
barrier: 49.5 kcal/mol

reactant: C=C(C)C(=O)PN
product: CC1CP(N)C1=O
reaction energy: -5.6 kcal/mol
barrier: 53.7 kcal/mol

reactant: C=C(C)C(=O)PN
product: CC(C)=C1OP1N
reaction energy: 1.8 kcal/mol
barrier: 55.1 kcal/mol

reactant: C=C(C)C(=O)PN
product: CC1=C(PN)OC1
reaction energy: 28.1 kcal/mol
barrier: 56.2 kcal/mol

reactant: C=C(C)C(=O)PN
product: CC1CNPC1=O
reaction energy: -6.3 kcal/mol
barrier: 94.3 kcal/mol